Computed reactions, easiest found (electronic energies, gas phase; reactants and products apart; closed-shell steps only; machine-learned potential)

N=C/N=C/Cl.NCC1CCC1
  N/C=N\[C@H](Cl)[C@H](N)C1CCC1   barrier 37.4 ± 0.8 kcal/mol   ΔE -30.2 ± 0.8 kcal/mol
  N/C=N\[C@H](Cl)[C@H]1CC[C@@H]1CN   barrier 40.2 ± 0.8 kcal/mol   ΔE -32.6 ± 0.8 kcal/mol
  N/C=N\[C@H](Cl)[C@@H]1CC[C@H]1CN   barrier 43.0 ± 0.8 kcal/mol   ΔE -32.4 ± 0.8 kcal/mol
  NCC1(N/C=N\CCl)CCC1   barrier 54.1 ± 0.8 kcal/mol   ΔE -16.9 ± 0.8 kcal/mol


COP(OC)OCc1ccc(Cl)cc1
  COP(OC)OC=C1C=CC(Cl)C=C1   barrier 96.4 ± 1.0 kcal/mol   ΔE +21.9 ± 1.0 kcal/mol
  COP1OC[C@H]2C=CC(Cl)=C[C@@H]2CO1   barrier 112.7 ± 1.0 kcal/mol   ΔE +13.6 ± 1.0 kcal/mol


O=C1C=CCC2=CC12Cl
  Cl.O=C1C=CC=C2C=C12   barrier 39.9 ± 0.7 kcal/mol   ΔE +19.6 ± 0.6 kcal/mol
  O=C1C=CC=C=CC1Cl   barrier 60.3 ± 2.1 kcal/mol   ΔE -3.9 ± 0.6 kcal/mol
  OC1=C(Cl)C=C=CC=C1   barrier 73.0 ± 0.6 kcal/mol   ΔE -4.8 ± 0.6 kcal/mol
  O=C1C=CCC#CC1Cl   barrier 76.0 ± 0.6 kcal/mol   ΔE +6.1 ± 0.6 kcal/mol


C=C(C)P(C)Cl.CC1=C[SiH]1O
  C=C(C[C@H]1[C@H](C)[Si@@H]1O)P(C)Cl   barrier 30.6 ± 0.8 kcal/mol   ΔE -18.0 ± 0.8 kcal/mol
  C=C(C[C@]1(C)C[Si@@H]1O)P(C)Cl   barrier 32.7 ± 0.8 kcal/mol   ΔE -18.0 ± 0.8 kcal/mol
  C=C1[C@H](C[C@@H](C)P(C)Cl)[Si@H]1O   barrier 36.0 ± 0.8 kcal/mol   ΔE -12.5 ± 0.8 kcal/mol
  C=C1[C@H](C[C@@H](C)P(C)Cl)[Si@@H]1O   barrier 36.2 ± 0.8 kcal/mol   ΔE -13.4 ± 0.8 kcal/mol
  C=C1[C@H](C[C@H](C)P(C)Cl)[Si@H]1O   barrier 37.7 ± 0.8 kcal/mol   ΔE -10.2 ± 0.8 kcal/mol
  C=C1[C@H](C(C)(C)P(C)Cl)[Si@H]1O   barrier 37.9 ± 0.8 kcal/mol   ΔE -14.2 ± 0.8 kcal/mol
  C=C1[C@H](C(C)(C)P(C)Cl)[Si@@H]1O   barrier 40.2 ± 0.8 kcal/mol   ΔE -14.6 ± 0.8 kcal/mol
  CC1=C[Si@H]1OC[C@H](C)P(C)Cl   barrier 58.1 ± 0.8 kcal/mol   ΔE -9.6 ± 0.8 kcal/mol